Computed reactions, easiest found (gas phase, no zero-point energy; products apart, ions in contact; closed-shell steps only; from a machine-learned potential)

product, reaction energy, barrier (kcal/mol)

Start: C/N=C/C(C)NC
C/C=C\NC.C=N	+21.6 ± 0.5	60.7 ± 0.5
C/N=[C-]/C(C)[NH2+]C	+61.4 ± 0.5	62.6 ± 0.5  ([1,3] hydrogen shift)
C=C/C=N/C.CN	+17.7 ± 0.5	69.5 ± 0.5  (loss of methylamine)
CN/C=C(\C)NC	+3.2 ± 0.5	71.4 ± 0.5  ([1,3] hydrogen shift)

Start: C/C=C(\CC)C(O)(F)Cl
C/C=C(\CC)C(=O)F.Cl	-4.4 ± 0.6	27.1 ± 0.6  (loss of hydrogen chloride)
C/C=C(\CC)C(=O)Cl.F	-1.1 ± 0.6	40.4 ± 0.6  (loss of hydrogen fluoride)
CC/C(=C(\O)Cl)C(C)F	+6.0 ± 0.6	61.2 ± 0.6  ([1,3] shift of a group)
CCC1(CC)OC1(F)Cl	+14.2 ± 0.6	61.4 ± 0.7
C.C=CC(=C)C(O)(F)Cl	+22.1 ± 0.6	82.5 ± 2.1  (loss of methane)
C=C/C(CC)=C(/F)Cl.O	+22.5 ± 0.6	95.4 ± 0.6  (loss of water)

Start: CC1CCNC(C)(C)C1=N
CC1=C(N)C(C)(C)NCC1	+2.0 ± 0.7	72.4 ± 0.7  ([1,3] hydrogen shift)
C=CCCNC(C)(C)C=N	+25.4 ± 0.7	92.5 ± 2.1
CC(C#N)CCNC(C)C	+4.0 ± 0.7	96.6 ± 0.8
C.C=C1NCCC(C)C1=N	+16.9 ± 0.7	101.9 ± 2.1  (loss of methane)
C=NC(C)(C)C(=N)C(C)C	+17.4 ± 0.7	110.3 ± 0.7

Start: CC(=[NH2+])Cc1ccc(C#N)cc1
CCC(=[NH2+])c1ccc(C#N)cc1	+1.7 ± 0.8	78.2 ± 0.8
C.N#Cc1ccc(CC#[NH+])cc1	+43.1 ± 0.8	94.2 ± 0.8  (loss of methane)

Start: C[C@H](OCO)[C@H]1CN1O
C=O.C[C@H](O)[C@H]1CN1O	+12.6 ± 0.6	46.6 ± 0.6  (loss of formaldehyde)
C[C@H](OCO)[C@H]1C=N1.O	-12.7 ± 0.6	68.5 ± 0.7  (loss of water)
C=CC1CN1O.OCO	+16.1 ± 0.7	69.8 ± 0.6

Start: C=C1C[C@H](N)[C@H]1Cl
C=C(C)C(Cl)C=N	-7.3 ± 0.5	45.0 ± 0.5
C/C(=C/Cl)CC=N	-9.0 ± 0.5	45.0 ± 2.1
C=C1C=C(N)C1.Cl	+13.5 ± 0.5	59.2 ± 0.5  (loss of hydrogen chloride)
C=C1C=CC1Cl.N	+20.1 ± 0.5	66.8 ± 0.5  (loss of ammonia)
C=C(CCl)CC=N	-6.4 ± 0.5	87.2 ± 0.5

Start: CSC1=C(O)C(C)NC1
C.CC1NCC(=S)C1=O	+13.2 ± 0.6	60.4 ± 0.6  (loss of methane)
CS[C@H]1CN[C@@H](C)C1=O	-6.9 ± 0.6	60.7 ± 0.7
C.CSC1=C(O)C=NC1	+12.1 ± 0.6	79.2 ± 2.1  (loss of methane)
CS[C@H]1CN=C(C)[C@@H]1O	-3.8 ± 0.6	82.1 ± 0.7
C/C=N\C/C(=C/O)SC	+14.2 ± 0.6	82.4 ± 0.7
CS[C@H]1CN2[C@@H](C)[C@@]12O	+34.4 ± 0.6	91.1 ± 0.6

Start: CCC(C(N)=O)N1CC1
CCC(C(=N)O)N1CC1	+16.8 ± 0.6	51.4 ± 0.6  ([1,3] hydrogen shift)
C1=NC1.CC/C=C(/N)O	+54.2 ± 0.6	80.0 ± 0.7
CCCN1CC1.N=C=O	+19.8 ± 0.6	105.7 ± 0.6  (loss of isocyanic acid)